Loss of hydrogen fluoride: 4 computed examples (gas phase, electronic energies; products apart; closed-shell steps only; from a machine-learned potential, ±0.7 kcal/mol)

barrier, reaction energy in kcal/mol
- CSC(C)OC(F)(F)CF → CSC(C)O/C(F)=C/F.F: 62.7, +30.6
- C=C(C)C(=O)CC(C)(F)C#N → C=C(C)C(=O)/C=C(/C)C#N.F: 63.8, +10.7
- CC[C@H](F)C[C@H](F)CC → C/C=C\CC(F)CC.F: 61.5, +15.3
- CCCC(C)C(F)=C(C)C → CCCC(C)=C=C(C)C.F: 70.2, +23.8